Computed reactions, easiest found (gas phase, electronic energies; products apart; closed-shell steps only)

CC#C/C(O)=N/C(=C\Cl)CN
- CC#CC(=O)/N=C(/CN)CCl: barrier 35 ± 1 kcal/mol   energy change -3 ± 1 kcal/mol  ([1,5] hydrogen shift)
- C=N.CC#CC(O)N=C=CCl: barrier 79 ± 1 kcal/mol   energy change +53 ± 1 kcal/mol

* * *

C[C@@H]1[BH2-][C@@H]1C=[NH2+]
- C[C@@H]1B[C@@H]1CN: barrier 28 ± 1 kcal/mol   energy change +22 ± 1 kcal/mol  ([1,3] hydrogen shift)

* * *

CSCNC(C)=O
- CSC/N=C(\C)O: barrier 48 ± 1 kcal/mol   energy change +14 ± 1 kcal/mol  ([1,3] hydrogen shift)
- C=NC(C)=O.CS: barrier 59 ± 1 kcal/mol   energy change +33 ± 1 kcal/mol  (loss of methanethiol)
- CSCOC(C)=N: barrier 66 ± 1 kcal/mol   energy change +17 ± 1 kcal/mol  ([1,3] shift of a group)
- C=C(O)NCSC: barrier 67 ± 1 kcal/mol   energy change +26 ± 1 kcal/mol  ([1,3] hydrogen shift)
- C=S.CNC(C)=O: barrier 68 ± 1 kcal/mol   energy change +28 ± 1 kcal/mol
- CC1(O)CSCN1: barrier 70 ± 1 kcal/mol   energy change +8 ± 1 kcal/mol
- C=C=O.CSCN: barrier 77 ± 1 kcal/mol   energy change +42 ± 1 kcal/mol  (loss of ketene)
- C.CSCN=C=O: barrier 87 ± 1 kcal/mol   energy change +17 ± 1 kcal/mol  (loss of methane)

* * *

O=C1NC(=O)[C@@H]([C@@H]2CO2)N1
- O=CCOc1c[nH]c(=O)[nH]1: barrier 51 ± 1 kcal/mol   energy change +13 ± 1 kcal/mol
- O=C1NC(O)=N[C@@H]1[C@@H]1CO1: barrier 57 ± 1 kcal/mol   energy change +15 ± 1 kcal/mol  ([1,3] hydrogen shift)
- O=C1N=C(O)[C@@H]([C@@H]2CO2)N1: barrier 57 ± 1 kcal/mol   energy change +16 ± 1 kcal/mol  ([1,3] hydrogen shift)
- [CH2-]/[O+]=C\C1NC(=O)NC1=O: barrier 58 ± 1 kcal/mol   energy change +46 ± 1 kcal/mol  (ring opening)
- O=C1NC(=O)/C(=C\CO)N1: barrier 59 ± 1 kcal/mol   energy change -16 ± 1 kcal/mol
- CC(=O)C1NC(=O)NC1=O: barrier 60 ± 2 kcal/mol   energy change -29 ± 1 kcal/mol
- O=c1[nH]c(O)c(C2CO2)[nH]1: barrier 80 ± 1 kcal/mol   energy change +20 ± 1 kcal/mol  ([1,3] hydrogen shift)
- NC(=O)[C@H](N=C=O)[C@@H]1CO1: barrier 82 ± 1 kcal/mol   energy change +15 ± 1 kcal/mol
- N[C@@H](C(=O)N=C=O)[C@@H]1CO1: barrier 88 ± 1 kcal/mol   energy change +26 ± 1 kcal/mol
- NC(=O)NC(=C=O)C1CO1: barrier 90 ± 1 kcal/mol   energy change +35 ± 1 kcal/mol

* * *

Cc1ccc(CNC(=O)CC#N)cc1
- CC#N.Cc1ccc(CN=C=O)cc1: barrier 84 ± 1 kcal/mol   energy change +17 ± 1 kcal/mol

* * *

CC1C[SiH2]BON1
- CC1C[SiH2][BH-]2O[NH+]21: barrier 16 ± 1 kcal/mol   energy change 0 ± 1 kcal/mol  (ring closure (ring of 3))
- CC1(N)C[SiH2]BO1: barrier 52 ± 1 kcal/mol   energy change -41 ± 1 kcal/mol